Calculated relative energies of isomers, kJ/mol (electronic energies, gas phase; best shapes found; machine-learned potential, ±2 kJ/mol)

| isomer | energy |
|---|---|
| C=C(Cl)C(=S)CC#N | 0 |
| N#CCCC(Cl)=C=S | 17 |
| C=C=NC(=S)C(=C)Cl | 101 |
| C=C=NC1=C(Cl)CS1 | 110 |
| C#C/N=C(\S)C(=C)Cl | 139 |

---

| isomer | energy |
|---|---|
| CCCC(S)(Cl)CC | 0 |
| CCC(Cl)(CC)CS | 1 |
| CCC(S)(CC)CCl | 7 |

---

| isomer | energy |
|---|---|
| O/N=C/P1CO[C]C(O)C1 | 0 |
| CP(/C=N/O)COC#CO | 20 |
| CP(/C=[NH+]/[O-])COC#CO | 60 |
| CP(CN=O)COC#CO | 83 |

---

| isomer | energy |
|---|---|
| CN(O)C(=N)C#N | 0 |
| C/N=C(\O)[C]N=N | 87 |
| CN(O)C#CN=N | 310 |

---

| isomer | energy |
|---|---|
| C=C/C=C(\C)C(N)=S | 0 |
| C=C/C=C(/C)C(N)=S | 3 |
| CC1(C(N)=S)C=CC1 | 50 |
| CC1(C(=N)S)C=CC1 | 96 |

---

| isomer | energy |
|---|---|
| F[C@@H](Cl)[C@]1(F)CS1 | 0 |
| C=C(F)C(F)(S)Cl | 18 |
| F/C(Cl)=C(\F)CS | 30 |
| F[C@]1(Cl)C[C@@]1(F)S | 67 |

---

| isomer | energy |
|---|---|
| C[C@@H]1C=NC[C@H]1Cl | 0 |
| [C-]#[N+]CC(Cl)CC | 66 |
| Cl[C@@H]1CN[C@H]2C[C@@H]12 | 71 |
| C=NC/C(C)=C\Cl | 92 |
| C[C@@H]1[C]NC[C@H]1Cl | 139 |

---

| isomer | energy |
|---|---|
| CC1NC=NC=C1S | 0 |
| CC(=N)/C(S)=C\C=N | 64 |
| CC1=C(S)[C@@H]2N[C@@H]2N1 | 82 |
| C[C@]12N[C@H]3N[C@H]3[C@H]1S2 | 90 |

---

| isomer | energy |
|---|---|
| C=C(C)C1(SN)NCCS1 | 0 |
| C=C(C)/C(=N\CCS)SN | 48 |
| C=C(C)/C(=N/CCS)SN | 58 |
| C=CSC(N)(SN)C(=C)C | 80 |
| C=CNC(S)(SN)C(=C)C | 87 |

---

| isomer | energy |
|---|---|
| N=C1ON=CC1(F)F | 0 |
| N#CC(F)(F)/C=N\O | 33 |
| N#CO/N=C\C(F)F | 88 |
| N=C1ON[C]C1(F)F | 146 |
| [C-]#[N+]OC(=N)C(F)F | 171 |
| FNc1oncc1F | 195 |